Loss of water, calculated reaction energy and barrier (electronic energies, gas phase; products apart, ions in contact; closed-shell steps only; machine-learned potential)

(reaction energy, barrier; kcal/mol)
C#C/C=C(/[O-])O>>O.[C-]#CC=C=O  40.1 ± 0.2  62.7 ± 0.2
CS[C@@H](C)[C@](C)(O)S>>CSC(C)C(C)=S.O  10.1 ± 0.6  36.3 ± 0.6
CS[C@@H](C)[C@](C)(O)S>>CS/C(C)=C(/C)S.O  13.5 ± 0.6  70.1 ± 0.6
ON[C@@H]1NN[C@H](F)[C@H]1C=S>>N=C1NN[C@H](F)[C@H]1C=S.O  -27.9 ± 0.7  66.1 ± 0.7
CCC(OC)N(C)O>>CC/C(=N\C)OC.O  -33.8 ± 0.6  62.1 ± 0.6
CC([NH3+])CO>>CC1C[NH2+]1.O  10.9 ± 0.3  63.4 ± 0.4
C[C@@H](O)[C@@](C)([SiH3])C=N>>C=CC(C)([SiH3])C=N.O  16.8 ± 0.6  70.4 ± 0.6
CCCSC(=N)O>>CCCSC#N.O  10.7 ± 0.5  65.6 ± 0.5
C[C@@H]1S[C@@]1(C#N)[C@H](N)O>>C[C@@H]1S[C@@]1(C#N)C=N.O  16.1 ± 0.6  61.8 ± 0.6
C#CO/C=C(/C)N(C)O>>C#CO/C=C(/C)N=C.O  -24.6 ± 0.6  54.4 ± 0.6
C=C(C)C(=O)C(O)(S)Cl>>C=C(C)C(=O)C(=S)Cl.O  12.5 ± 0.6  36.0 ± 0.6
C[C@@]1(O)OCC[C@@H]1Cl>>C=C1OCCC1Cl.O  19.3 ± 0.6  67.6 ± 0.6
C[C@@]1(O)[C@H](Cl)[C@@H]1O>>C=C1[C@@H](O)[C@H]1Cl.O  27.3 ± 0.5  79.8 ± 0.5
CNSCC1(O)CN1>>CNSCC1=NC1.O  21.4 ± 0.6  68.5 ± 0.6
CN1COC(C)(O)C1>>C=C1CN(C)CO1.O  19.9 ± 0.6  67.0 ± 0.6
C[C@H]1[C@@H](O)[C@@](C)(F)[C@@H]1O>>CC1=C[C@](C)(F)[C@@H]1O.O  14.7 ± 0.6  78.7 ± 0.6
C/C=C(\C=O)N(O)CC>>C=C/C(C=O)=N\CC.O  -23.2 ± 0.6  73.0 ± 0.8
CCC(O)(F)COC>>C/C=C(\F)COC.O  24.5 ± 0.6  82.2 ± 0.6
CCOCC(N)O>>CCOCC=N.O  14.4 ± 0.5  58.5 ± 0.5
CCCSC(=N)O>>CC1CSC1=N.O  14.7 ± 0.5  99.5 ± 0.5
CC[C@@H](C)[C@@](O)(S)CC>>CCC(=S)C(C)CC.O  9.6 ± 0.6  42.0 ± 0.6
CN(O)C(C)(C)CBr>>C=NC(C)(C)CBr.O  -21.9 ± 0.6  59.7 ± 0.6
C#C[C@@H](O)[C@]1([SiH3])N[C@]1(O)CN>>C#C[C@@H](O)[C@]1([SiH3])N=C1CN.O  23.3 ± 0.8  61.2 ± 0.8
CC([NH3+])CO>>C=C(C)[NH3+].O  3.5 ± 0.3  72.4 ± 0.4